Calculated reactions, lowest barriers found (electronic energies, gas phase; products apart; closed-shell steps only; from a machine-learned potential, ±0.7 kcal/mol)

Reactant: CNOC#CCC1CC1
Product: C=N.O=C=CCC1CC1
Barrier: 15 kcal/mol
Reaction energy: -50 kcal/mol

Reactant: CNOC#CCC1CC1
Product: C=C=C(CC=C)ONC
Barrier: 57 kcal/mol
Reaction energy: -15 kcal/mol

* * *

Reactant: CC(C)(C)[Si](C)(C#N)ON
Product: C.CC(C)(C)[Si]1(C#N)NO1
Barrier: 74 kcal/mol
Reaction energy: +31 kcal/mol

Reactant: CC(C)(C)[Si](C)(C#N)ON
Product: CC(C)C.C[Si]1(C#N)NO1
Barrier: 79 kcal/mol
Reaction energy: +30 kcal/mol

Reactant: CC(C)(C)[Si](C)(C#N)ON
Product: CC(C)(C)[Si]1(C)[C]NNO1
Barrier: 82 kcal/mol
Reaction energy: +68 kcal/mol

Reactant: CC(C)(C)[Si](C)(C#N)ON
Product: C[SiH](C#N)C(C)(C)C.N=O
Barrier: 83 kcal/mol
Reaction energy: +63 kcal/mol

* * *

Reactant: C=C(C)N(C)CCN
Product: CN1CCNC1(C)C
Barrier: 55 kcal/mol
Reaction energy: -12 kcal/mol

Reactant: C=C(C)N(C)CCN
Product: CC1CNCCN1C
Barrier: 85 kcal/mol
Reaction energy: -11 kcal/mol

Reactant: C=C(C)N(C)CCN
Product: C=C(C)N(C)C.C=N
Barrier: 103 kcal/mol
Reaction energy: +23 kcal/mol